Loss of chloride, calculated barrier and reaction energy (gas phase, electronic energies; products in contact; closed-shell steps only; machine-learned potential, ±0.6 kcal/mol)

barrier, reaction energy in kcal/mol
- NC1=C(Cl)CCCN1 → NC1=[NH+]CCC=C1.[Cl-]: 75.2, -1.7
- COC(C)(Cl)N(C)C → C/N=C(\C)[O+](C)C.[Cl-]: 81.2, 49.5
- N=C([O-])CCl → O=C1CN1.[Cl-]: 27.2, 4.6
- NC1=C(Cl)CCCN1 → NC1=[NH+]C[C@H]2C[C@@H]12.[Cl-]: 81.1, 7.2